[R]CS(=O)(=O)Cl with hydroxyborane: computed barriers against R (electronic energies, gas phase; relative to separate molecules; lowest routes found; ±2 kJ/mol)

R = hydroxy: BO.O=S(=O)(Cl)CO → O=[SH](=O)CO.OBCl

barrier, kJ/mol
BO.NCS(=O)(=O)Cl → NC[SH](=O)=O.OBCl: 151
BO.O=S(=O)(Cl)CO → O=[SH](=O)CO.OBCl: 159
BO.O=S(=O)(Cl)CF → O=[SH](=O)CF.OBCl: 163
BO.O=S(=O)(Cl)CC(F)F → O=[SH](=O)CC(F)F.OBCl: 185
BO.CS(=O)(=O)Cl → C[SH](=O)=O.OBCl: 190